Calculated barriers (electronic energies, gas phase; closed-shell steps only; from a machine-learned potential)

From CC/C=C(\C)CNN
  CC/C=C(\C)C=N.N   Ea = 297 ± 9 kJ/mol


From CC(=C=O)C1(Br)C=CC1
  C=C/C=C(/Br)C(C)=C=O   Ea = 140 ± 3 kJ/mol
  CC1=C(Br)CC=CC1=O   Ea = 220 ± 3 kJ/mol
  Br.CC(=C=O)C1=CC=C1   Ea = 222 ± 3 kJ/mol
  C=C1C(=O)[C@H]2CC[C@@]12Br   Ea = 246 ± 3 kJ/mol
  C=C1C(=O)[C@@H]2C[C@@]1(Br)C2   Ea = 285 ± 9 kJ/mol
  C[C@H]1C(=O)[C@@H]2C=C[C@]12Br   Ea = 304 ± 3 kJ/mol